Computed reactant, transition state and product (electronic energies, gas phase; ±3 kJ/mol)

C#CCC(C)(CC)C(N)=O → C=C1CC(C)(CC)C(=N)O1

Start (Å)
C 0.3 -2.6 2.2
C -0.3 -1.8 1.5
C -1.0 -0.8 0.6
C 0.0 0.2 -0.0
C 1.1 -0.6 -0.8
C -0.7 1.2 -0.9
C -1.4 0.6 -2.1
C 0.6 1.0 1.2
N 1.9 1.1 1.3
O -0.2 1.6 1.9
H 0.7 -3.2 2.9
H -1.7 -0.3 1.2
H -1.5 -1.4 -0.2
H 1.7 -1.2 -0.2
H 0.6 -1.2 -1.6
H 1.8 0.1 -1.3
H -0.0 1.9 -1.2
H -1.4 1.7 -0.3
H -0.8 0.0 -2.8
H -1.9 1.4 -2.7
H -2.2 -0.1 -1.8
H 2.3 1.6 2.1
H 2.6 0.5 0.8

Saddle point (Å), 316 kJ/mol above the start
C 0.8 -1.6 2.3
C -0.3 -1.3 1.7
C -1.0 -0.8 0.5
C 0.1 0.2 -0.2
C 1.1 -0.6 -1.0
C -0.7 1.2 -0.9
C -1.6 0.7 -2.1
C 0.7 0.9 1.1
N 2.0 0.8 1.2
O -0.1 1.1 2.0
H 1.1 -2.5 2.8
H -1.9 -0.3 0.8
H -1.1 -1.7 -0.2
H 1.6 -1.3 -0.4
H 0.6 -1.0 -1.9
H 1.9 0.1 -1.4
H 0.0 1.9 -1.4
H -1.3 1.8 -0.2
H -1.0 0.2 -2.8
H -2.1 1.5 -2.5
H -2.3 -0.0 -1.7
H 2.3 1.3 2.1
H 1.6 -0.7 2.2

Product (Å), -62 kJ/mol from the start
C 0.1 -1.8 2.8
C 0.1 -0.8 1.9
C -0.7 -0.7 0.6
C 0.2 0.2 -0.2
C 1.2 -0.6 -1.0
C -0.6 1.2 -1.1
C -1.4 0.5 -2.2
C 0.9 1.0 0.9
N 1.5 2.1 0.7
O 0.9 0.3 2.0
H -0.6 -2.6 2.6
H -1.6 -0.2 0.8
H -0.9 -1.6 0.1
H 1.8 -1.2 -0.3
H 0.8 -1.2 -1.7
H 1.9 0.1 -1.5
H 0.2 1.9 -1.6
H -1.2 1.8 -0.5
H -0.7 -0.0 -2.9
H -2.0 1.2 -2.8
H -2.1 -0.2 -1.8
H 2.0 2.4 1.6
H 0.7 -1.8 3.7

Changing bonds at start, saddle and product (Å; atoms numbered as listed): N9–H23 1.00, 1.90, 4.91; C1–H23 4.10, 1.16, 1.08; C2–O10 3.40, 2.43, 1.38